Halogen transfer: 6 computed examples (electronic energies, gas phase; relative to the pair in contact; products in contact; from a machine-learned potential, ±0.7 kcal/mol)

(barrier, reaction energy; kcal/mol)
O=S(=O)(Cl)C[SiH3].[C-]#N | N#CCl.O=S([O-])C[SiH3] | 3.5 | -10.3
CSCS(=O)(=O)Cl.[C-]#N | CSCS(=O)[O-].N#CCl | 8.0 | -3.2
O=CCS(=O)(=O)Cl.[C-]#N | N#CCl.O=CCS(=O)[O-] | 8.6 | -1.5
COc1ccc(CS(=O)(=O)Cl)cc1.[C-]#N | COc1ccc(CS(=O)[O-])cc1.N#CCl | 10.6 | -3.0
CC(C)CS(=O)(=O)Cl.[C-]#N | CC(C)CS(=O)[O-].N#CCl | 12.9 | 5.2
CC#[O+].O=S(=O)(Cl)COC(F)(F)F | CC(=O)F.O=S(=O)(Cl)C[O+]=C(F)F | 31.6 | 17.9